Isomers by computed energy, kcal/mol (gas phase, no zero-point energy; best shapes found; ±0.6 kcal/mol)

O=C(Cl)C(CF)[N+](=O)N[S-]  0.0
NSO/C(Cl)=C(/CF)N=O  5.8
On1[nH]soc(Cl)c1CF  23.2

---

O/C(Cl)=C1\C=CCC1  0.0
OC(Cl)C1=CCC=C1  0.1
C=C1C=C[C@H]1[C@H](O)Cl  27.0
C=C1C=C(C(O)Cl)C1  27.2
O[C@H](Cl)C1=C[C@@H]2C[C@H]12  45.8

---

C=C(N)C(=O)C#CC  0.0
CC=C=C1OCC1=N  26.4
CC#CC1=C(N)CO1  31.6
C=C=C=C=C(N)CO  34.9
CC#CC(=C=N)OC  38.9

---

C=C(C)C(=N)BC  0.0
CB1CC(C)C1=N  0.7
CC1C[B-]1(C)C#[NH+]  4.4
C/C=C\[BH-](C)C#[NH+]  8.2
C/B=C/C(C)C=N  16.2

---

CC1(CC=O)[SiH2]C[SiH2]S1  0.0
CC1([SiH3])CC(=O)C[SiH2]S1  4.5
C/C([SiH3])=C/C(=O)C[SiH2]S  15.7
CC1([SiH3])C=C(O)C[SiH2]S1  16.5
C=C([SiH3])CC(=O)C[SiH2]S  19.9
C=C(O)C[SiH2]SC(=C)[SiH3]  34.1
C=C(O)CC(C)([SiH3])[S+]=[SiH-]  49.9

---

C=C1CCOC(O)O1  0.0
O=COC[C@@H]1C[C@H]1O  7.0
O[C@H]1OC[C@@H]2C[C@H]2O1  50.0

---

CC(=N)C/C(N)=C/F  0.0
C=C(N)/C(F)=C(/C)N  2.1
C=C(N)/C(F)=C(\C)N  2.2
CC1(N)CC(N)=C1F  12.1
CC(C)(N)C(F)=C=N  20.3
CC1([NH3+])C=C(N)[C-]1F  71.6

---

C=N[Si](C)(N)CC  0.0
C[Si]1(C)CNCN1  12.2
C=N[Si](C)(C)CN  24.0
CN1C(N)[Si]1(C)C  45.4

---

C=NC1=CC=C1  0.0
C#CC[C]N=C  1.6
C=NC12C=C1C2  13.1

---

S=C(Cl)C1=CCOP1  0.0
O=CCC1=C(Cl)SP1  2.7
Cl[C@H]1S[C@H]2COP=C12  10.2
ClC1=C2POCC2S1  15.5
O=CCC(=P)C(=S)Cl  19.6